[1,2] shift of a group, calculated (gas phase, no zero-point energy; closed-shell steps only; machine-learned potential)

barrier, reaction energy in kJ/mol
- BC(O)/C(F)=C\O → O/C=C(/F)[BH2-]C=[OH+]: 58 ± 2, 55 ± 2
- C[C@@H]1OC2=C(N)[C@]1(C)C2 → C[C@@H]1O[C@]2([C]N)C[C@]12C: 16 ± 9, -129 ± 9
- N/[NH+]=C(\[O-])[C]Cl → NNC(Cl)=C=O: 48 ± 9, -150 ± 9
- CNCN1CC(Cl)=C1N=S → CNCN1CC1(Cl)C#[N+][S-]: 172 ± 9, -24 ± 9
- N#C/C=C/C([O-])F → N#C[CH-]C(F)C=O: 25 ± 2, 22 ± 2
- COC1([O-])C=CC(=O)C=C1C(F)F → COC1C=C([O-])C=C(C(F)F)C1=O: 58 ± 4, 10 ± 4
- C=CN(C)SN(C)Cl → C=CN(C)/S(Cl)=N/C: 83 ± 2, -35 ± 2
- O=C1C=C(CF)C([O-])(F)O1 → O=C1OC([O-])=CC1(F)CF: 37 ± 3, 13 ± 3
- PC1(Cl)SCPS1 → ClC1=[PH2]SPCS1: 231 ± 9, 94 ± 2
- NP(CCS)NO → N=P(N)(O)CCS: 202 ± 9, -266 ± 2